Easiest reactions found, calculated (gas phase, electronic energies; closed-shell steps only)

From C=CC(N)/C(C)=C/NC
→ C=C[C@@]1(N)[C@H](C)[C@@H]1NC: activation energy 297 ± 3 kJ/mol, ΔE = 36 ± 3 kJ/mol
→ C=C[C@@H]1N[C@]1(C)CNC: activation energy 328 ± 9 kJ/mol, ΔE = 49 ± 3 kJ/mol